Computed reactions and their energies (electronic energies, gas phase; products apart)

{"reactant": "CS/C(C)=C(\\Br)C[SiH2]N", "reactions_ev": [{"product": "C=C(Br)C(C)([SiH2]N)SC", "reaction_energy": 0.09, "error": 0.03, "type": "[1,3] shift of a group"}, {"product": "C=C(Br)C(=C)SC.N[SiH3]", "reaction_energy": 1.45, "error": 0.03}, {"product": "CC1(C)SC1(Br)C[SiH2]N", "reaction_energy": -0.28, "error": 0.03}, {"product": "CS/C(C)=C(/C)Br.N=[SiH2]", "reaction_energy": 2.3, "error": 0.03}]}

{"reactant": "CC#CN1CC=CC1=S", "reactions_ev": [{"product": "CC#C[N+]1=CCC=C1[S-]", "reaction_energy": 1.47, "error": 0.03, "type": "[1,2] hydrogen shift"}, {"product": "C=CC1S/C1=N\\C#CC", "reaction_energy": 1.36, "error": 0.03, "type": "[3,5] sigmatropic shift"}, {"product": "Cc1cn2cccc2s1", "reaction_energy": -1.78, "error": 0.03}]}

{"reactant": "C=C(C)CNC(N)O", "reactions_ev": [{"product": "C=C(C)CN.NC=O", "reaction_energy": 0.05, "error": 0.02}, {"product": "C=C(C)CNC=N.O", "reaction_energy": 0.29, "error": 0.02, "type": "loss of water"}, {"product": "C=C(C)C/N=C\\N.O", "reaction_energy": 0.37, "error": 0.02, "type": "loss of water"}, {"product": "CC1(C)CNC(N)O1", "reaction_energy": -0.52, "error": 0.02}, {"product": "C=C(C)C/N=C/O.N", "reaction_energy": 0.36, "error": 0.02, "type": "loss of ammonia"}, {"product": "C=C(C)C.N=C(N)O", "reaction_energy": -0.14, "error": 0.02}, {"product": "C=C(C)C/N=C\\O.N", "reaction_energy": 0.46, "error": 0.02, "type": "loss of ammonia"}, {"product": "CC1(C)CNC(O)N1", "reaction_energy": -0.51, "error": 0.02}]}

{"reactant": "CC1=CNOP(=N[S-])=[O+]1", "reactions_ev": [{"product": "CC(=O)C=N.O=P#[N+][S-]", "reaction_energy": -0.38, "error": 0.09, "type": "retro-[4+2] cycloaddition"}]}

{"reactant": "CC[C@H](O)[C@@](C)(N)S", "reactions_ev": [{"product": "CC[C@H](O)[C@@](C)([NH3+])[S-]", "reaction_energy": 0.6, "error": 0.02, "type": "[1,3] hydrogen shift"}, {"product": "CCC(O)C(C)=N.S", "reaction_energy": 0.54, "error": 0.02, "type": "loss of hydrogen sulfide"}, {"product": "CC.CC(N)(S)C=O", "reaction_energy": 0.68, "error": 0.02, "type": "loss of ethane"}, {"product": "CC(N)S.CCC=O", "reaction_energy": 0.69, "error": 0.02}]}

{"reactant": "C/C=N/C1(C#N)SN1C", "reactions_ev": [{"product": "C/C=N/C(C#N)=[N+](/C)[S-]", "reaction_energy": -0.26, "error": 0.03, "type": "ring opening"}, {"product": "C=NSC(=C=N)/N=C/C", "reaction_energy": 0.54, "error": 0.03}, {"product": "C=NC(S)(C#N)/N=C/C", "reaction_energy": -0.41, "error": 0.03}, {"product": "C=C/N=C(\\C#N)N(C)S", "reaction_energy": -0.34, "error": 0.03}, {"product": "CC#N.CN1SC1=C=N", "reaction_energy": 1.7, "error": 0.03}]}